Computed reactions and their energies (gas phase, no zero-point energy; reactants and products apart; closed-shell steps only; machine-learned potential, ±2 kJ/mol)

reactant: CCC1=C[CH2:1][N:2](C)C=C1
product: CC/C(C=[CH2:1])=C/C=[N:2]\C
bonds: broken C1–N2
reaction energy: 64 kJ/mol

reactant: CCC1=[CH:1]C[N:2]([CH3:3])C=C1
product: CCC1=CC=[N:2]C[CH:1]1[CH3:3]
bonds: broken N2–C3; formed C1–C3
reaction energy: -33 kJ/mol

reactant: CCC1=[CH:1][CH2:2]N(C)[CH:3]=C1
product: CCC1=C[C@H:3]2N(C)[C@H:2]2[CH2:1]1
bonds: broken C2–H4; formed C1–H4, C2–C3
reaction energy: 64 kJ/mol

reactant: CC(=C/[NH2:2])/C=[N:1]/CN
product: C/C(C=[NH:2])=C/[NH:1]CN
bonds: broken N2–H3; formed N1–H3
reaction energy: 5 kJ/mol

reactant: CC(=C/N)/C=[N:1]/[CH2:2][NH2:3]
product: C/C(C=[NH:1])=C/N.[CH2:2]=[NH:3]
bonds: broken N1–C2, N3–H4; formed N1–H4
reaction energy: 88 kJ/mol

reactant: C[C:1](=C/[NH2:2])/C=N/CN
product: C[CH:1](C=[NH:2])/C=N/CN
bonds: broken N2–H3; formed C1–H3
reaction energy: 35 kJ/mol

reactant: Br[CH:2]=C=[CH2:1].ClC1(Cl)C[CH:3]=[N:4]1
product: ClC1(Cl)C[C@@H:3]([C@H:2](Br)C#[CH:1])[NH:4]1
bonds: broken C1–H5; formed C2–C3, H5–N4
reaction energy: -120 kJ/mol

reactant: Br[CH:2]=C=[CH2:1].ClC1(Cl)C[CH:3]=[N:4]1
product: ClC1(Cl)C[CH:3]([CH2:1]C#[C:2]Br)[NH:4]1
bonds: broken C2–H5; formed C1–C3, H5–N4
reaction energy: -98 kJ/mol

reactant: BrC=[C:2]=[CH2:1].ClC1(Cl)[CH2:3]C=[N:4]1
product: ClC1(Cl)[CH:3]=C[N:4]1[CH2:1]/[CH:2]=C/Br
bonds: broken C3–H5; formed C1–N4, C2–H5
reaction energy: -94 kJ/mol

reactant: O=C(F)[C:1]1([Br:2])[CH2:3][O:4]1
product: O=C(F)[C:1]([CH2:3][Br:2])=[O:4]
bonds: broken C1–Br2, C3–O4; formed Br2–C3
reaction energy: -96 kJ/mol

reactant: F[C:2](=[O:1])[C:3]1(Br)C[O:4]1
product: F[C@:2]12[O:1][C@@:3]1(Br)C[O:4]2
bonds: broken C3–O4; formed O1–C3, C2–O4
reaction energy: 145 kJ/mol

reactant: F[C:2](C1(Br)O[CH2:3]1)=[O:1]
product: F[C@:2]1([OH:1])[C@@]2(Br)O[C@H:3]21
bonds: broken C3–H4; formed O1–H4, C2–C3
reaction energy: 230 kJ/mol

reactant: O=[C:1]([F:2])[C:3]1(Br)CO1
product: Br[C:3]1([F:2])CO1.[O+]#[C-:1]
bonds: broken C1–F2, C1–C3; formed F2–C3
reaction energy: 48 kJ/mol

reactant: C1C[CH:2]([Cl:1])N=[CH:3]N1
product: C1C[CH:2]=N[CH:3]([Cl:1])N1
bonds: broken Cl1–C2; formed Cl1–C3
reaction energy: 34 kJ/mol

reactant: Cl[CH:1]1N=C[NH:4][CH2:3][CH2:2]1
product: Cl/[CH:1]=N\C=[NH:4].[CH2:2]=[CH2:3]
bonds: broken C1–C2, C3–N4
reaction energy: 184 kJ/mol

reactant: C1=N[CH:2]([Cl:1])[CH2:3][CH2:4]N1
product: C1=N[CH:2]([CH2:3][Cl:1])[CH2:4]N1
bonds: broken Cl1–C2, C3–C4; formed Cl1–C3, C2–C4
reaction energy: 14 kJ/mol

reactant: Cl[CH:1]1CC[NH:2]C=N1
product: Cl[C:1]1=NC=[N:2]CC1.[H:3][H:4]
bonds: broken C1–H3, N2–H4; formed H3–H4
reaction energy: 146 kJ/mol

reactant: ClC1N=C[NH:3][CH2:2][CH2:1]1
product: ClC(/N=C\[N:3]=[CH2:2])[CH3:1]
bonds: broken C1–C2, N3–H4; formed C1–H4
reaction energy: 105 kJ/mol

reactant: NO[CH:2](/C=[N:1]/N)[O:3][NH2:4]
product: NO/[CH:2]=C/[NH:1]N.[O:3]=[NH:4]
bonds: broken C2–O3, N4–H5; formed N1–H5
reaction energy: 177 kJ/mol

reactant: NOC(ON)/[CH:3]=[N:2]/[NH2:1]
product: NOC(ON)[C:3]#[N:2].[NH3:1]
bonds: broken N1–N2, C3–H4; formed N1–H4
reaction energy: -61 kJ/mol

reactant: NO[CH:2](/C=[N:1]/N)O[NH2:3]
product: NO[C:2](=C[NH:1]N)O[NH2:3]
bonds: broken C2–H4, N3–H5; formed N1–H5, N3–H4
reaction energy: 56 kJ/mol

reactant: N/N=[CH:1]/[CH:2](ON)[O:3]N
product: NN=[C:1]=[CH:2]ON.N[OH:3]
bonds: broken C1–H4, C2–O3; formed O3–H4
reaction energy: 163 kJ/mol